Loss of hydrogen fluoride: 4 computed examples (gas phase, electronic energies; products apart; closed-shell steps only; ±3 kJ/mol)

barrier, reaction energy in kJ/mol
C=C[C@@](C)(OC)[C@H](O)F>>C=CC(C)(C=O)OC.F  198  +52
FC1N=C(S)CNO1>>F.S=C1CNOC=N1  254  +39
C=C/C=C(\C)C(C)(C)F>>C=C/C=C(\C)C(=C)C.F  227  +54
CC/C(N)=C1/C(NN)=CC1F>>C/C=C(/N)C1=CC=C1NN.F  244  +196